Calculated relative energies of isomers, kcal/mol (gas phase, no zero-point energy; best shapes found; machine-learned potential, ±0.6 kcal/mol)

| isomer | energy |
|---|---|
| CC(=O)C(F)(Br)C=N | 0 |
| CC1(Br)ONC=C1F | 37 |
| C[C@]1(Br)ON[C][C@@H]1F | 58 |

| isomer | energy |
|---|---|
| CSN(CC=N)C(=O)O | 0 |
| CSN(C(=O)O)C1CN1 | 16 |
| C=CNO/C(O)=N/SC | 57 |
| C=C[N-]O/C(O)=[NH+]/SC | 80 |

| isomer | energy |
|---|---|
| OC(=S)/C=C\C#CF | 0 |
| OC(S)=C=CC#CF | 33 |
| OC1=C(CC#CF)S1 | 48 |
| [OH+]=C=C([S-])CC#CF | 58 |

| isomer | energy |
|---|---|
| CNC(C)(O)NOC=O | 0 |
| CC(C)(NO)NOC=O | 28 |
| CC1(C)NOC(O)N1O | 38 |

| isomer | energy |
|---|---|
| C1=C[SiH2]OC1 | 0 |
| C#C[SiH2]OC | 25 |
| CO[SiH]1C=C1 | 31 |
| C=C=[SiH]OC | 51 |
| COC=C=[SiH2] | 82 |

| isomer | energy |
|---|---|
| CC1=CC[C@H](F)C[C@@H](F)O1 | 0 |
| CC1=CC[C@H](F)[C@@H](CF)O1 | 3 |
| CC(=O)CCC(F)/C=C/F | 6 |
| C/C(O)=C/CC(F)/C=C/F | 16 |

| isomer | energy |
|---|---|
| CC(Cl)(C=O)CO | 0 |
| C/C(Cl)=C/OCO | 17 |
| CC(Cl)[C]OCO | 57 |